Computed reactions and their energies (gas phase, no zero-point energy; products apart; closed-shell steps only; ±0.03 eV)

reactant: CSSCC#N
product: CS.N#CC=S
reaction energy: 1.43 eV

reactant: CSSCC#N
product: C=S.N#CCS
reaction energy: 1.48 eV

reactant: CSSCC#N
product: [CH2-][S+]1N=CCS1
reaction energy: 2.11 eV

reactant: CSSCC#N
product: [C]1CSSCN1
reaction energy: 1.83 eV


reactant: CC(=O)CSSCCC#N
product: CC(=O)C=S.N#CCCS
reaction energy: 1.31 eV

reactant: CC(=O)CSSCCC#N
product: C/C(O)=C\SSCCC#N
reaction energy: 0.32 eV

reactant: CC(=O)CSSCCC#N
product: C/C(O)=C/SSCCC#N
reaction energy: 0.22 eV

reactant: CC(=O)CSSCCC#N
product: CC(=O)CS.N#CCC=S
reaction energy: 1.36 eV

reactant: CC(=O)CSSCCC#N
product: C=C(O)CSSCCC#N
reaction energy: 0.60 eV

reactant: CC(=O)CSSCCC#N
product: C[C@@]1(O)CSS[C@@H]1CC#N
reaction energy: -0.19 eV

reactant: CC(=O)CSSCCC#N
product: CC(=O)CSSCC=C=N
reaction energy: 1.17 eV


reactant: CS(=O)CSSCC(=O)O
product: C[S+]1[CH-]SSCC(O)(O)O1
reaction energy: 1.30 eV

reactant: CS(=O)CSSCC(=O)O
product: C[S+](O)[CH-]SSCC(=O)O
reaction energy: 0.85 eV

reactant: CS(=O)CSSCC(=O)O
product: [CH2-][S+](O)CSSCC(=O)O
reaction energy: 1.41 eV

reactant: CS(=O)CSSCC(=O)O
product: CS(=O)CS.O=C(O)C=S
reaction energy: 1.43 eV

reactant: CS(=O)CSSCC(=O)O
product: CS(=O)CSSC=C(O)O
reaction energy: 0.65 eV


reactant: CS(=O)(=O)CSSCCF
product: CS(=O)(O)=CSSCCF
reaction energy: 1.53 eV

reactant: CS(=O)(=O)CSSCCF
product: C=CSSCS(C)(=O)=O.F
reaction energy: 0.49 eV

reactant: CS(=O)(=O)CSSCCF
product: C=S(=O)(O)CSSCCF
reaction energy: 2.02 eV

reactant: CS(=O)(=O)CSSCCF
product: C=CF.CS(=O)(=O)CSS
reaction energy: 1.07 eV


reactant: ClCSSCCc1ccccc1
product: S=CCl.SCCc1ccccc1
reaction energy: 1.18 eV

reactant: ClCSSCCc1ccccc1
product: S=CCc1ccccc1.SCCl
reaction energy: 1.29 eV


reactant: C=C(C)CSSC
product: C=C(C)C=S.CS
reaction energy: 1.02 eV

reactant: C=C(C)CSSC
product: C=C(C)CS.C=S
reaction energy: 1.42 eV

reactant: C=C(C)CSSC
product: CC1(C)CSSC1
reaction energy: -0.66 eV

reactant: C=C(C)CSSC
product: CC1CCSSC1
reaction energy: -0.80 eV


reactant: C#CCSSC
product: C=C=CSSC
reaction energy: -0.08 eV

reactant: C#CCSSC
product: C#CC=S.CS
reaction energy: 1.21 eV

reactant: C#CCSSC
product: C#CCS.C=S
reaction energy: 1.44 eV

reactant: C#CCSSC
product: [CH-]=C=C[SH+]SC
reaction energy: 2.03 eV

reactant: C#CCSSC
product: C#CSCSC
reaction energy: 0.35 eV


reactant: OCSSCc1ccc(F)cc1
product: C=O.Fc1ccc(CSS)cc1
reaction energy: 0.86 eV

reactant: OCSSCc1ccc(F)cc1
product: Fc1ccc(CS)cc1.OC=S
reaction energy: 0.64 eV